CS(=O)(=O)CCCl with 5 partners: lowest computed barriers found (gas phase, electronic energies; reactants and products apart; closed-shell steps only; ±3 kJ/mol)

| partner | products | barrier (kJ/mol) | reaction energy (kJ/mol) |
|---|---|---|---|
| dimethylborane | CB(C)O[SH](C)(=O)CCCl | 118 | +79 |
| hydrogen bromide | CS(=O)O.ClCCBr | 249 | +34 |
| methyl vinyl ether | C=S(=O)(CCCl)OC(C)OC | 207 | +111 |
| hydroxylamine | CS(=O)(O)(CCCl)ON | 184 | +153 |
| formic acid | CS(=O)(=CCCl)OC(O)O | 190 | +177 |